Calculated reactions, lowest barriers found (electronic energies, gas phase; reactants and products apart; machine-learned potential)

reaction, barrier, reaction energy (eV)
C=C/C=C\[SiH3].S>>[SiH3]C/C=C\CS,1.50 ± 0.02,-0.80 ± 0.02
C=C/C=C\[SiH3].S>>CC(S)/C=C\[SiH3],1.84 ± 0.09,-0.81 ± 0.02
C=C/C=C\[SiH3].S>>C=CC(S)C[SiH3],1.90 ± 0.09,-0.74 ± 0.02
C=C/C=C\[SiH3].S>>C/C=C/C([SiH3])S,2.07 ± 0.02,-0.82 ± 0.02
C=C/C=C\[SiH3].S>>C=CCC([SiH3])S,2.19 ± 0.02,-0.68 ± 0.02
C=C/C=C\[SiH3].S>>C=C/C=C\[SiH2]S.[H][H],2.21 ± 0.02,-0.45 ± 0.02